Lowest calculated barriers found (electronic energies, gas phase; reactants and products apart; closed-shell steps only; from a machine-learned potential)

reaction, reaction energy, barrier (kJ/mol)
CC1C=C(F)C1.CN1CC=NC1 >> C[C@@H]1C[C@H](F)[C@H]1[C@H]1CN(C)C=N1  -176 ± 4  144 ± 4
CC1C=C(F)C1.CN1CC=NC1 >> C[C@@H]1C[C@H](F)[C@H]1[C@@H]1CN(C)C=N1  -173 ± 4  158 ± 4
CC1C=C(F)C1.CN1CC=NC1 >> CN1C=CN([C@]2(F)C[C@@H](C)C2)C1  -113 ± 4  171 ± 4
C[C@H](C(N)=O)[C@@H](C)NO >> C[C@@H]1C(=O)ON[C@@H]1C.N  33 ± 3  197 ± 3
C[C@H](C(N)=O)[C@@H](C)NO >> C[C@H](C(=N)O)[C@@H](C)NO  55 ± 3  198 ± 3
C[C@H](C(N)=O)[C@@H](C)NO >> C[C@H](C(N)=O)[C@@H](C)[NH2+][O-]  63 ± 3  210 ± 3
C[C@H](C(N)=O)[C@@H](C)NO >> CC(=N)C(C)C(N)=O.O  -120 ± 3  261 ± 3
C[C@H](C(N)=O)[C@@H](C)NO >> CCC(C)NO.N=C=O  77 ± 3  376 ± 3
C[C@H](C(N)=O)[C@@H](C)NO >> CCC(C)NOC(N)=O  -19 ± 3  414 ± 3
CO.NC(=O)C[SiH3] >> NC(O)(CO)C[SiH3]  -7 ± 2  334 ± 2
C#N.CC(=O)NC1CCC1 >> C=C(NC1CCC1)OC=N  70 ± 3  189 ± 3
C#N.CC(=O)NC1CCC1 >> CC(=O)N(C=N)C1CCC1  -40 ± 3  260 ± 3
NC(=O)CCF.P >> NC(O)(P)CCF  25 ± 2  216 ± 2
NC(=O)CCF.P >> NC(CCF)OP  -4 ± 2  300 ± 2
C=CC(=C)C.CC(=O)NCN >> CC1=CCC(C)(NCN)OC1  -21 ± 3  200 ± 3
C=CC(=C)C.CC(=O)NCN >> C=C(NCN)OC(C)C(=C)C  52 ± 3  205 ± 3
C=CC(=C)C.CC(=O)NCN >> C=CC(=C)CC(C)(O)NCN  35 ± 3  213 ± 3
C=CC(=C)C.CC(=O)NCN >> C/C=C(/C)CCC(=O)NCN  -87 ± 3  228 ± 9
C=CC(=C)C.CC(=O)NCN >> C=CC(C)(C)NCNC(C)=O  -58 ± 3  253 ± 3
C=CC(=C)C.CC(=O)NCN >> C=C(C)C(C)NCNC(C)=O  -65 ± 3  259 ± 3
C=CC(=C)C.CC(=O)NCN >> C=CC(C)(C)N(CN)C(C)=O  -34 ± 3  273 ± 3
NC(F)C=C=O >> N/C=C/C(=O)F  -89 ± 2  99 ± 2
NC(F)C=C=O >> F.N=CC=C=O  48 ± 2  157 ± 2
NC(F)C=C=O >> F.NC=C=C=O  77 ± 2  184 ± 2
NC(F)C=C=O >> N/C(F)=C/C=O  -16 ± 2  234 ± 2
NC(F)C=C=O >> C#CO.N=CF  219 ± 2  248 ± 2
NC(F)C=C=O >> O=C1CC(F)N1  -51 ± 2  296 ± 2
CC(C)(F)OC1=CC1 >> C=C(C)F.O=C1CC1  7 ± 2  209 ± 2
CC(C)(F)OC1=CC1 >> C=C(C)OC1=CC1.F  92 ± 2  247 ± 2
CC(C)(F)OC1=CC1 >> CC(C)=O.FC1=CC1  73 ± 2  300 ± 2